Calculated relative energies of isomers, kcal/mol (gas phase, electronic energies; best shapes found)

C=C(C)C(=S)C#N < C=C=C(C#N)SC < C#CC(=C=N)SC
0.0, 19.7 ± 0.5, 44.0 ± 0.5

---

C=C1CCC(CNC)C=N1 < C=C1CNCC(CC)C=N1 < C=C(/C=N\C(=C)C)CNC < C=C=N/C=C(\CC)CNC
0.0, 3.8 ± 0.7, 20.4 ± 0.7, 25.7 ± 0.7

---

OCC/C=C/OC1=CCC=C1 < C=CC=C=CC(C=O)CCO < C#C[C@H](C=C)O[C@@H]1CCCO1 < C#CC(C=C)O/C=C/CCO < C=CC1=C=CC(CCCO)O1
0.0, 14.6 ± 0.5, 22.9 ± 0.5, 37.9 ± 0.5, 47.8 ± 0.5

---

CC1=C(CCC#N)NCC=C1 < C=C=NC1(C)C=CCN=C1C < C=C=NC1(C)C=CCNC1=C
0.0, 27.6 ± 0.8, 35.1 ± 0.8

---

C[C@H]1[C@@H](N)NC[C@]1(O)S < CCC(O)(S)CNC=N < CCC(N)NCC(O)=S < C[C@@H](C=N)[C@@](O)(S)CN
0.0, 0.5 ± 0.7, 1.6 ± 0.7, 9.0 ± 0.7

---

C1=NSSCOC1 < S/N=C1\COCS1 < [S-]/[NH+]=C1/COCS1 < S=COC/C=N\S < S=NC1COCS1 < C=C(N=S)SCO < [S-]NC1C=[O+]CS1
0.0, 0.2 ± 2.1, 5.1 ± 2.1, 8.5 ± 2.1, 21.5 ± 2.1, 24.7 ± 2.1, 39.7 ± 2.1

---

C[Si]1(N)CCCO1 < C=CC[Si](C)(N)O < CCCO[Si](C)=N < C=[Si](N)OCCC < [CH2-][Si]1([NH3+])CCCO1 < [CH2-][Si]1(N)CCC[OH+]1
0.0, 3.3 ± 0.5, 39.7 ± 0.5, 46.8 ± 0.5, 59.5 ± 0.5, 68.9 ± 0.5

---

C=C/C(=C\C)C(C)CF < C/C=C1\[C@H](CF)C[C@H]1C < C=C[C@]1(CC)C[C@H]1CF
0.0, 4.2 ± 0.6, 9.2 ± 0.6

---

CB(C)OC(C)CCO < CB(C)OCCCCO < CCBOC(C)CCO < C[BH-](C)[OH+]C/C=C\CO < C[BH-](C)[O+]1CC1CCO
0.0, 4.8 ± 0.6, 14.9 ± 0.6, 59.2 ± 0.6, 66.4 ± 0.6

---

CC/C=C/C1=NCC1=S < C=NC1=CC(CC)C1=S < C=NC(=C=S)/C=C/CC < C=N/C(C=S)=C/C1CC1 < CCC1C=C(C#[S+])[N-]C1 < C=NC1=C(S)C1/C=C\C < CCC=C=C(C#[S+])[N-]C
0.0, 3.5 ± 0.6, 6.4 ± 0.6, 10.5 ± 0.6, 33.7 ± 2.1, 36.2 ± 0.6, 55.8 ± 0.6